[R]NC(=O)NC#CC ([1,3] hydrogen shift): calculated barriers against R (gas phase, electronic energies; lowest routes found; from a machine-learned potential, ±0.7 kcal/mol)

R = formyl: CC#CNC(=O)NC=O → CC#C/N=C(/O)NC=O

barrier, reaction energy (kcal/mol)
R = chloromethyl, 39.6, 6.3
R = 2-hydroxyethyl, 42.4, 9.0
R = 2-oxopropyl, 46.3, 11.4
R = carbamoyl, 49.5, 15.0
R = formyl, 50.1, 15.2